[1,6] hydrogen shift, calculated (gas phase, no zero-point energy; closed-shell steps only)

(barrier, reaction energy; kcal/mol)
- C=NC(O)=C=NC=S → C=NC([O-])=C=NC=[SH+]: 22.5 ± 0.7, 2.3 ± 0.6
- C=C=C=C(F)N(C)O → CC#C/C(F)=[N+](/C)[O-]: 29.4 ± 0.6, -11.1 ± 0.6
- CC(=S)OCS(C)=O → C=C([S-])OC[S+](C)O: 43.4 ± 0.6, 31.2 ± 0.6
- CS(=O)COC(=S)CC(F)F → C[S+](O)CO/C([S-])=C\C(F)F: 45.5 ± 0.8, 30.0 ± 0.8
- O=C(C=S)C1=NCOC1 → [O-]/C(C=[SH+])=C1/COC=N1: 54.0 ± 0.7, 24.8 ± 2.1
- CC#COC#C[C@@H]1C[C@H]1OC → C=C=C=[O+]/[C-]=C/[C@@H]1C[C@H]1OC: 57.9 ± 0.4, 39.2 ± 2.0
- C=C1CCC1=C=NC → C=N[C]C1=C(C)CC1: 60.3 ± 0.6, 17.8 ± 0.6
- CC(=S)OCC#N → C=C([S-])OCC#[NH+]: 81.3 ± 2.1, 80.2 ± 2.1